Calculated start, saddle point and product (gas phase, no zero-point energy; ±0.5 kcal/mol)

ClC1CC=CC1 → C1=CCC=C1.Cl (loss of hydrogen chloride)

13
reactant, positions in Å
Cl -0.70 -2.22 0.48
C -0.84 -0.43 0.40
C -0.64 0.04 -1.04
C 0.83 0.39 -1.08
C 1.34 0.48 0.14
C 0.31 0.21 1.20
H -1.82 -0.20 0.80
H -0.93 -0.73 -1.76
H -1.25 0.92 -1.24
H 1.36 0.57 -2.00
H 2.36 0.75 0.37
H -0.03 1.14 1.66
H 0.65 -0.44 2.00

13
transition state, 54.2 kcal/mol above the reactant
Cl -0.86 -2.54 0.10
C -0.89 0.01 0.41
C -0.65 0.24 -0.97
C 0.78 0.62 -1.09
C 1.37 0.56 0.11
C 0.36 0.22 1.17
H -1.85 -0.17 0.85
H -0.67 -0.99 -0.94
H -1.43 0.53 -1.66
H 1.27 0.84 -2.03
H 2.42 0.72 0.32
H 0.18 1.08 1.83
H 0.62 -0.63 1.81

13
product, 10.1 kcal/mol relative to the reactant
Cl -0.17 -3.05 -0.32
C -1.01 0.36 0.40
C -0.74 0.54 -0.91
C 0.70 0.68 -1.10
C 1.31 0.57 0.10
C 0.27 0.36 1.17
H -1.99 0.24 0.84
H -0.55 -1.82 -0.41
H -1.47 0.60 -1.71
H 1.19 0.83 -2.05
H 2.37 0.61 0.29
H 0.29 1.16 1.92
H 0.43 -0.58 1.71

Bond lengths, start to saddle to product (Å; atoms in order): Cl1–C2 1.80, 2.57, 3.58; C3–H8 1.09, 1.23, 2.42; Cl1–H8 2.70, 1.88, 1.29


C=C1CC(C=N)(NC)O1 → C/N=C(\C=N)CC(C)=O

19
reactant, positions in Å
C 3.04 -0.52 -0.42
C 1.72 -0.43 -0.27
C 0.54 -1.36 -0.37
C -0.29 -0.14 0.06
C -0.76 -0.21 1.49
N -1.99 -0.22 1.80
N -1.25 0.28 -0.87
C -1.79 1.63 -0.67
O 0.98 0.68 0.07
H 3.48 -1.46 -0.69
H 3.67 0.34 -0.27
H 0.53 -2.20 0.32
H 0.30 -1.71 -1.37
H 0.06 -0.28 2.21
H -2.09 -0.31 2.81
H -0.88 0.18 -1.80
H -2.44 1.63 0.20
H -1.01 2.38 -0.56
H -2.40 1.88 -1.54

19
transition state, 21.6 kcal/mol above the reactant
C 2.52 -0.18 -1.06
C 1.80 -0.38 0.07
C 0.66 -1.42 0.03
C -0.44 -0.44 0.23
C -1.06 -0.31 1.57
N -2.28 0.02 1.71
N -0.74 0.31 -0.79
C -1.54 1.52 -0.82
O 1.71 0.30 1.15
H 2.53 -0.92 -1.85
H 3.22 0.65 -1.12
H 0.72 -2.11 0.87
H 0.56 -1.96 -0.91
H -0.37 -0.56 2.37
H -2.53 0.02 2.70
H -0.08 0.19 -1.56
H -2.28 1.49 -0.02
H -0.88 2.37 -0.69
H -2.04 1.58 -1.78

19
product, -18.4 kcal/mol relative to the reactant
C 2.21 -0.25 -1.55
C 2.03 -0.34 -0.06
C 0.78 -1.04 0.45
C -0.43 -0.14 0.44
C -1.62 -0.72 1.13
N -2.79 -0.59 0.67
N -0.34 1.01 -0.11
C -1.46 1.94 -0.10
O 2.84 0.09 0.73
H 2.34 -1.25 -1.96
H 3.08 0.36 -1.77
H 0.97 -1.38 1.47
H 0.57 -1.93 -0.16
H -1.39 -1.29 2.04
H -3.46 -1.07 1.27
H 1.32 0.18 -1.99
H -2.16 1.79 0.72
H -1.05 2.94 -0.07
H -2.01 1.83 -1.04

Changing bonds at start, saddle and product (Å; atoms numbered as listed): C4–O9 1.50, 2.46, 3.29; N7–H16 1.01, 1.02, 2.64; C1–H16 4.22, 2.67, 1.09